Computed activation energies (gas phase, electronic energies; relative to separate molecules; closed-shell steps only; from a machine-learned potential)

CC(C(=O)O)C1CCC1
1. C1=CCC1.CC=C(O)O; Ea = 307 ± 2 kJ/mol
2. CCC1CCC1.O=C=O; Ea = 323 ± 2 kJ/mol
3. CC(=C(O)O)C1CCC1; Ea = 329 ± 2 kJ/mol
4. CC(O)C1CCC1.[C-]#[O+]; Ea = 444 ± 2 kJ/mol

C=CN=C=C(N)C(C)(C)N
1. C/C=N\[C]C(=N)C(C)(C)N; Ea = 239 ± 3 kJ/mol
2. C=C=N/[C-]=C(\[NH3+])C(C)(C)N; Ea = 268 ± 3 kJ/mol
3. C=C.CC(C)(N)C(=N)C#N; Ea = 341 ± 3 kJ/mol

CNC(C)(C)S.O=NC12CN1C2
1. CNC(C)(C)S[NH+]([O-])C12CN1C2; Ea = 97 ± 9 kJ/mol

CC(C=O)C(=O)O
1. C/C=C/O.O=C=O; Ea = 113 ± 1 kJ/mol
2. C/C=C\O.O=C=O; Ea = 127 ± 1 kJ/mol
3. CC(C=O)=C(O)O; Ea = 268 ± 1 kJ/mol
4. C/C(=C\O)C(=O)O; Ea = 273 ± 1 kJ/mol
5. CCC=O.O=C=O; Ea = 321 ± 1 kJ/mol